Reactions found by calculation (electronic energies, gas phase; relative to separate molecules)

C(#[CH:1])[OH:2].C[N+](=[CH2:3])[O-:4]>>CN([CH2:3][CH:1]=C=[O:2])[OH:4]
broken O2–H5; formed C1–C3, H5–O4
activation energy -15 ± 2 kJ/mol; energy change -222 ± 2 kJ/mol

C[N+](=[CH2:3])[O-:4].O[C:1]#[CH:2]>>CN1[CH2:3][CH:2]=[C:1](O)[O:4]1
formed C1–O4, C2–C3
activation energy 35 ± 2 kJ/mol; energy change -243 ± 2 kJ/mol

C[N+](=[CH2:3])[O-:4].O[C:1]#[CH:2]>>CN1[CH2:3][C:1](O)=[CH:2][O:4]1
formed C1–C3, C2–O4
activation energy 59 ± 2 kJ/mol; energy change -207 ± 2 kJ/mol

C(#[CH:1])[OH:2].C[N+:4]([O-])=[CH2:3]>>C[N+:4]([O-])([CH:1]=C=[O:2])[CH3:3]
broken O2–H5; formed C1–N4, H5–C3
activation energy 83 ± 2 kJ/mol; energy change -97 ± 2 kJ/mol

C(#[CH:1])[OH:2].C[N+](=[CH2:3])[O-:4]>>CN([CH3:3])[O:4][CH:1]=C=[O:2]
broken O2–H5; formed C1–O4, H5–C3
activation energy 118 ± 9 kJ/mol; energy change -146 ± 2 kJ/mol

---

C[N+](=[CH2:3])[O-:4].NC[C:1]#[CH:2]>>CN1[CH2:3][CH:2]=[C:1](CN)[O:4]1
formed C1–O4, C2–C3
activation energy 49 ± 2 kJ/mol; energy change -200 ± 2 kJ/mol

C[N+](=[CH2:3])[O-:4].NC[C:1]#[CH:2]>>CN1[CH2:3][C:1](CN)=[CH:2][O:4]1
formed C1–C3, C2–O4
activation energy 68 ± 2 kJ/mol; energy change -191 ± 2 kJ/mol

C#CC[NH2:1].C[N+](=[CH2:2])[O-:3]>>C#CC[NH:1][CH2:2]N(C)[OH:3]
broken N1–H4; formed N1–C2, H4–O3
activation energy 97 ± 2 kJ/mol; energy change -65 ± 2 kJ/mol

---

C1CC1[C:1]#[CH:2].C[N+](=[CH2:3])[O-:4]>>CN1[CH2:3][CH:2]=[C:1](C2CC2)[O:4]1
formed C1–O4, C2–C3
activation energy 57 ± 3 kJ/mol; energy change -197 ± 3 kJ/mol

C1CC1[C:1]#[CH:2].C[N+](=[CH2:3])[O-:4]>>CN1[CH2:3][C:1](C2CC2)=[CH:2][O:4]1
formed C1–C3, C2–O4
activation energy 65 ± 3 kJ/mol; energy change -186 ± 3 kJ/mol

---

C[N+](=[CH2:3])[O-:4].c1coc([C:2]#[CH:1])c1>>CN1[CH2:3][CH:1]=[C:2](c2ccco2)[O:4]1
formed C1–C3, C2–O4
activation energy 47 ± 3 kJ/mol; energy change -202 ± 3 kJ/mol

C[N+](=[CH2:3])[O-:4].c1coc([C:2]#[CH:1])c1>>CN1[CH2:3][C:2](c2ccco2)=[CH:1][O:4]1
formed C1–O4, C2–C3
activation energy 60 ± 3 kJ/mol; energy change -204 ± 3 kJ/mol

C#Cc1c[cH:1][cH:2]o1.C[N+](=[CH2:3])[O-:4]>>C#CC1=C[C@H:1]2[C@@H:2](O1)[CH2:3]N(C)[O:4]2
formed C1–O4, C2–C3
activation energy 70 ± 3 kJ/mol; energy change -70 ± 3 kJ/mol

C#C[c:1]1ccc[o:2]1.C=[N+](C)[O-:3]>>C#C/[C:1](=C/C=C\[O-:2])[O:3][N+](=C)C
broken C1–O2; formed C1–O3
activation energy 294 ± 3 kJ/mol; energy change 134 ± 3 kJ/mol

---

OC[C:1]#[CH:2].[O+](=[O:3])[O-:4]>>OC[C:1]1=[CH:2][O:4]O[O:3]1
formed C1–O3, C2–O4
activation energy 24 ± 1 kJ/mol; energy change -268 ± 1 kJ/mol

C#C[CH2:1]O.[O+](=[O:2])[O-:3]>>C#C[CH:1](O)[O:2]O[OH:3]
broken C1–H4; formed C1–O2, H4–O3
activation energy 78 ± 8 kJ/mol; energy change -211 ± 1 kJ/mol

C#CC[OH:1].[O+](=[O:2])[O-:3]>>C#CC[O:1][O:2]O[OH:3]
broken O1–H4; formed O1–O2, H4–O3
activation energy 132 ± 8 kJ/mol; energy change 22 ± 1 kJ/mol

---

C1CC1[C:2]#[CH:1].[O+](=[O:3])[O-:4]>>C1CC1[C:2]1=[CH:1][O:3]O[O:4]1
formed C1–O3, C2–O4
activation energy 31 ± 1 kJ/mol; energy change -265 ± 1 kJ/mol